Calculated reactions (gas phase, no zero-point energy; relative to separate molecules; from a machine-learned potential)

Reactions of CC(O)C(/N=C\Cl)=N/Br

| product | barrier (kJ/mol) | kind |
|---|---|---|
| CC1OC=N/C1=N\Br.Cl | 143 ± 3 | loss of hydrogen chloride |

Reactions of C=C(C)C=C=N.CSC=C1CC1

| product | barrier (kJ/mol) | kind |
|---|---|---|
| C=C(C)[C@H](C#N)[C@H](SC)C1CC1 | 71 ± 4 | addition |
| CSC1C(=N)C=C(C)CC12CC2 | 87 ± 4 | [4+2] cycloaddition |
| C=C(C)[C@H]1C(=N)C2(CC2)[C@@H]1SC | 114 ± 9 | [2+2] cycloaddition |